Calculated relative energies of isomers, kJ/mol (electronic energies, gas phase; best shapes found; machine-learned potential, ±1.5 kJ/mol)

CP(C)CC1CS1 < CP(C)/C=C/CS < C=CC(S)P(C)C
0, 11, 15

ClCC1CS1 < S/C=C/CCl < SC/C=C/Cl < C=CC(S)Cl < S[C@H]1C[C@@H]1Cl
0, 16, 20, 28, 51